Calculated reaction path (electronic energies, gas phase; machine-learned potential, ±0.017 eV)

CC(=O)[OH+]Cc1ccco1 → CC(=[OH+])OCc1ccco1 ([1,3] hydrogen shift)

19
reactant, positions in Å
C -0.381 0.868 -1.173
O -0.880 1.650 0.048
C 0.707 -0.026 -0.804
C 0.837 -1.380 -0.755
C 2.172 -1.630 -0.317
C 2.739 -0.414 -0.122
O 1.863 0.582 -0.419
H -0.097 1.672 -1.845
H -1.258 0.350 -1.543
H -0.181 2.256 0.353
H 0.091 -2.108 -1.026
H 2.643 -2.585 -0.172
H 3.712 -0.098 0.207
C -2.377 -0.110 0.988
C -1.412 0.946 1.348
O -0.988 1.405 2.327
H -1.838 -0.947 0.546
H -3.100 0.275 0.274
H -2.871 -0.434 1.899

19
transition state, 1.16 eV above the reactant
C -0.350 0.916 -1.235
O -0.929 1.632 0.002
C 0.711 0.000 -0.852
C 0.806 -1.359 -0.827
C 2.124 -1.654 -0.371
C 2.719 -0.455 -0.146
O 1.876 0.568 -0.435
H -0.027 1.769 -1.818
H -1.200 0.421 -1.692
H -0.408 2.207 0.974
H 0.046 -2.061 -1.130
H 2.568 -2.623 -0.238
H 3.697 -0.173 0.201
C -2.315 -0.167 1.068
C -1.414 0.987 1.117
O -0.946 1.620 2.055
H -1.768 -1.010 0.643
H -3.161 0.060 0.423
H -2.646 -0.407 2.073

19
product, -0.80 eV relative to the reactant
C -0.391 0.912 -1.108
O -0.669 1.695 0.163
C 0.661 -0.077 -0.902
C 0.662 -1.440 -0.897
C 2.019 -1.832 -0.709
C 2.732 -0.681 -0.610
O 1.923 0.401 -0.731
H -0.103 1.718 -1.772
H -1.327 0.462 -1.424
H -0.972 2.781 2.082
H -0.190 -2.082 -1.041
H 2.411 -2.832 -0.661
H 3.775 -0.471 -0.465
C -1.982 -0.113 1.150
C -1.328 1.210 1.127
O -1.440 1.935 2.182
H -1.217 -0.878 1.018
H -2.683 -0.187 0.319
H -2.501 -0.248 2.092

Changing bonds at start, saddle and product (Å; atoms numbered as listed): O2–H10 0.97, 1.24, 2.23; H10–O16 2.30, 1.34, 0.97